Calculated relative energies of isomers, kcal/mol (gas phase, electronic energies; best shapes found; ±0.5 kcal/mol)

O=C=C(Cc1ccco1)c1ccco1 < O=C1[C@H]2C=C[C@@]3(C[C@@]13c1ccco1)O2 < O=C1C2=C3OC=C[C@H]3[C@@]3(C2)OC=C[C@@H]13
0.0, 41.5, 61.3

---

CCC(C)C(F)=S < CC/C(F)=C(\C)S < CC/C(C)=C(\F)S
0.0, 5.5, 8.2